Computed reactions, easiest found (electronic energies, gas phase; products apart; ±0.6 kcal/mol)

product, barrier, reaction energy (kcal/mol)

From C=C=CC(C)(N)C(=O)F
C#CC.CC(=N)C(=O)F	48.3	18.6
C=C=CC(C)=N.F.[C-]#[O+]	48.9	20.9
C#CCO/C(F)=C(/C)N	55.1	35.0
C#C[C@H]1[C@@](C)(N)[C@]1(O)F	55.2	29.8